Calculated relative energies of isomers, kcal/mol (electronic energies, gas phase; best shapes found)

isomer,energy
FC(F)(F)OC=C=Cc1ccc(C(F)(F)F)cc1,0.0
FC(F)(F)O[C]/C=C\c1ccc(C(F)(F)F)cc1,30.1 ± 1.3
FC(F)(F)OC=C=C[C@]12C=C[C@]3(C(F)(F)F)[C@H]1[C@H]23,74.6 ± 1.3

isomer,energy
CCN1C(=O)OCN(C)C1C,0.0
CCO/C=N/C(C)N(C)C=O,12.5 ± 0.8
CCOC1=NC(C)N(C)CO1,17.5 ± 0.8

isomer,energy
COc1ccc(CC#N)o1,0.0
COC(=O)C=C=CCC#N,8.8 ± 0.7
COC(=O)C=C=CC1C=N1,50.1 ± 0.7

isomer,energy
N/C(=C/C(=O)F)OC(=O)O,0.0
NC1=CC(F)(OC(=O)O)O1,32.1 ± 0.7
NC1(OC(=O)O)C=C(F)O1,38.1 ± 0.7

isomer,energy
FC(F)=C/C=C/c1cccs1,0.0
FC(F)C1=CC=C2SC=CC21,6.6 ± 0.8
FC(F)C=C=Cc1cccs1,12.2 ± 0.8
FC(F)C#C/C=C1\CC=CS1,32.9 ± 0.8
FC(F)C#C[C@H]1[C@@H]2C=CS[C@H]12,43.9 ± 0.8
FC(F)/C=C1\C=C2C=CC1S2,79.6 ± 0.8
FC(F)/C=C1/[C@@H]2[CH-][S+]=C3[C@@H]2[C@H]31,99.1 ± 0.8

isomer,energy
C=C/C=C\C(=N)C(=C)C,0.0
C=C/C=C1/CC(C)=C1N,6.8 ± 0.6
C=C(C)/C(N)=C1\C=CC1,12.6 ± 0.6
C=CC=C=C(N)C(=C)C,15.7 ± 0.6
C=C(C)C(=N)C1=CC1C,33.2 ± 0.6

isomer,energy
CS/C(=C/O)N/C=C\C#N,0.0
CSC1=COC(C#N)CN1,2.1 ± 0.8
CSC1(C=O)N=C=CCN1,41.7 ± 0.8
C#CNC(C=O)(N=C)SC,48.7 ± 0.8

isomer,energy
CN(N=O)NC(=O)F,0.0
CN(NN=O)C(=O)F,5.0 ± 0.6
CN(N=N)OC(=O)F,9.6 ± 0.6
C[N-]/[NH+]=N/OC(=O)F,21.0 ± 0.6
CN1NN1OC(=O)F,40.1 ± 0.6

isomer,energy
O=C1CC(/C=C\O)=CO1,0.0
CC(=O)OC=C=CC=O,25.1 ± 0.4
C#CC(C=O)OC(C)=O,29.9 ± 0.4
CC(=O)OC#C/C=C\O,37.0 ± 0.4
C=C(O)OC=C=CC=O,53.0 ± 0.4

isomer,energy
CC/C(C)=P/C,0.0
CC/C(C)=P\C,0.0
CCC1(C)CP1,0.5 ± 0.4
C=C(CC)PC,2.2 ± 0.4
CPC1(C)CC1,7.0 ± 0.4